Calculated reactions, lowest barriers found (electronic energies, gas phase; products apart; machine-learned potential)

C=C=NCOC=C
  C=NC(=C)CC=O   ΔE -20.1 ± 0.5 kcal/mol   barrier 28.7 ± 0.5 kcal/mol
  C#CN=C.C=CO   ΔE 30.2 ± 0.5 kcal/mol   barrier 71.1 ± 0.5 kcal/mol


NC1=C2C[SiH]2C=CC1=S
  C=C1[SiH]=CC=C([S-])C1=[NH2+]   ΔE -6.2 ± 2.1 kcal/mol   barrier 5.2 ± 2.1 kcal/mol
  N=C1C(=S)C=C[Si@@H]2C[C@H]12   ΔE -16.4 ± 0.6 kcal/mol   barrier 44.0 ± 0.7 kcal/mol
  NC1=C(S)C=C[SiH]2C=C12   ΔE -1.0 ± 0.6 kcal/mol   barrier 48.9 ± 0.7 kcal/mol
  NC#CC/[SiH]=C\C=C=S   ΔE 36.2 ± 0.6 kcal/mol   barrier 54.2 ± 0.6 kcal/mol
  [NH2+]=C1C([S-])=CC[SiH]2C=C12   ΔE 13.4 ± 0.7 kcal/mol   barrier 60.6 ± 0.7 kcal/mol